Computed activation energies (electronic energies, gas phase; relative to the pair in contact; machine-learned potential, ±0.01 eV)

From CC1=CC1.[O-]O
1. CC1=[C-]C1.OO; activation energy 0.02 eV
2. OO.[CH2-]C1=CC1; activation energy 0.19 eV
3. C/[C-]=C/COO; activation energy 1.27 eV